Easiest computed reactions found for C=C(C)C(=O)O, by partner (electronic energies, gas phase; relative to separate molecules)

| partner | products | barrier (kcal/mol) | reaction energy (kcal/mol) |
|---|---|---|---|
| formonitrile oxide | CC1(C(=O)O)CC=NO1 | 10.2 ± 0.6 | -42.9 ± 0.6 |
| phosphaethene | C=C(C)C(=O)OPC | 12.1 ± 0.6 | -33.4 ± 0.6 |
| hydroxyborane | C=C(C)C(O)OBO | 15.7 ± 0.6 | -34.0 ± 0.6 |
| hydrogen chloride | CC(CCl)=C(O)O | 18.6 ± 0.5 | +7.5 ± 0.5 |
| 1,3-butadiene | CC1(C(=O)O)CC=CCC1 | 19.4 ± 0.4 | -41.9 ± 0.4 |
| ammonia | CC(CN)=C(O)O | 25.9 ± 0.5 | +7.1 ± 0.5 |
| methanol | COCC(C)=C(O)O | 29.4 ± 0.3 | +7.4 ± 0.3 |
| aniline | CC(C)(C(=O)O)C1C=CC=CC1=N | 39.9 ± 0.9 | +5.2 ± 0.9 |